Easiest reactions found, calculated (electronic energies, gas phase; machine-learned potential)

N/C=C/C=C/B(O)O

| product | barrier (kJ/mol) | reaction energy (kJ/mol) |
|---|---|---|
| N[C@H]1C=C[C@@H]1B(O)O | 163 ± 2 | +81 ± 2 |
| N=CC/C=C/B(O)O | 277 ± 2 | +22 ± 2 |
| [NH3+]C=C=CC=[B-](O)O | 312 ± 2 | +277 ± 2 |
| N/C=C/CC1OB1O | 321 ± 2 | +162 ± 2 |
| N=C/C=C\CB(O)O | 342 ± 9 | +13 ± 2 |
| NC/C=C/C1OB1O | 362 ± 2 | +175 ± 2 |